Calculated reactions, lowest barriers found (gas phase, electronic energies; reactants and products apart; closed-shell steps only; from a machine-learned potential)

C/C(Br)=C\F.COC1(C)CN1

| product | barrier (kcal/mol) | reaction energy (kcal/mol) | kind |
|---|---|---|---|
| CO[C@@]1(C)C[C@@](C)(Br)[C@H](F)N1 | 64 ± 2 | -60 ± 1 |  |
| CC(C)(Br)[C@@H](F)O[C@]1(C)CN1 | 74 ± 1 | -40 ± 1 |  |
| CO[C@@](C)(Br)[C@H](F)[C@@]1(C)CN1 | 87 ± 1 | -28 ± 1 |  |

N#C/C(N)=C/Br

| product | barrier (kcal/mol) | reaction energy (kcal/mol) | kind |
|---|---|---|---|
| N#CC(Br)[C]N | 64 ± 1 | 33 ± 1 | [1,2] shift of a group |
| NC1=C=NC1Br | 77 ± 1 | 73 ± 1 | ring closure (ring of 4) |
| N=C=CBr.[C-]#[NH+] | 85 ± 1 | 54 ± 1 |  |
| [NH+]#C/C([NH-])=C/Br | 97 ± 1 | 66 ± 1 | [1,4] hydrogen shift |
| N=C1C(N)=C1Br | 106 ± 1 | 42 ± 1 |  |

CCC1C=COC(Cl)=C1

| product | barrier (kcal/mol) | reaction energy (kcal/mol) | kind |
|---|---|---|---|
| CCC1=C[C@@]2(Cl)O[C@H]2C1 | 74 ± 1 | 8 ± 1 |  |
| ClC1=C[C@@H]2CC[C@@H](C2)O1 | 107 ± 1 | -12 ± 1 |  |

N=C1CC=C(NO)C=N1

| product | barrier (kcal/mol) | reaction energy (kcal/mol) | kind |
|---|---|---|---|
| C=C/C(=C\N=C=N)NO | 43 ± 1 | 17 ± 1 | ring opening |
| N#CC/C=C(\C=N)NO | 56 ± 1 | 4 ± 1 |  |
| Nc1ccc(NO)cn1 | 73 ± 1 | -27 ± 1 | [1,3] hydrogen shift |

C[C@@H]1C[C@H](N)[C@@H](C)[SiH2]O1

| product | barrier (kcal/mol) | reaction energy (kcal/mol) | kind |
|---|---|---|---|
| C/C=C(\N)CC(C)O[SiH3] | 64 ± 1 | 20 ± 1 |  |
| CC1=CCC(C)O[SiH2]1.N | 67 ± 1 | 13 ± 1 | loss of ammonia |
| C/C=C/[C@H](N)[C@@H](C)[SiH2]O | 74 ± 1 | 10 ± 1 |  |
| CC(=O)C[C@H](N)[C@@H](C)[SiH3] | 76 ± 1 | 35 ± 1 |  |
| CCC[C@H](N)[C@@H](C)[SiH]=O | 84 ± 1 | 23 ± 1 |  |
| CC[SiH2]OC(C)CC=N | 98 ± 1 | 14 ± 1 |  |

CB1CC1(Cl)Cl.OCOCC=S

| product | barrier (kcal/mol) | reaction energy (kcal/mol) | kind |
|---|---|---|---|
| CB(CC(Cl)Cl)C(O)OCC=S | 23 ± 1 | -43 ± 1 |  |

ClC1=C2OCC(NN1)O2

| product | barrier (kcal/mol) | reaction energy (kcal/mol) | kind |
|---|---|---|---|
| N=CCOC(=O)C(=N)Cl | 13 ± 1 | -66 ± 1 |  |
| O=C1O[C@@H]2C[C@@]1(Cl)NN2 | 24 ± 1 | -64 ± 1 | [1,3] shift of a group |

CCPO.CNN(C)C=O

| product | barrier (kcal/mol) | reaction energy (kcal/mol) | kind |
|---|---|---|---|
| CCPOC(O)N(C)NC | 30 ± 1 | 2 ± 1 | addition |